Calculated reactions (gas phase, no zero-point energy; relative to the pair in contact; ±0.7 kcal/mol)

product, barrier (kcal/mol)

Start: CC#N.[N-]=C=NCC1CC1
CN=C=NCC1CC1.[C-]#N	49.6